Computed reactions and their energies (gas phase, no zero-point energy; reactants and products apart; closed-shell steps only)

# CC(=S)C(=O)SC(C)C

| product | reaction energy (kJ/mol) |
|---|---|
| C=C([S-])/C(O)=[S+]/C(C)C | 162 ± 3 |
| C=CC.CC(=S)C(O)=S | 119 ± 3 |
| CC(=S)C(=S)OC(C)C | 45 ± 3 |
| C=C(S)C(=O)SC(C)C | 6 ± 3 |
| C=CC.CC(=S)C(=O)S | 112 ± 3 |

# O=C[C@@H]1C(=O)NC(=O)[C@@H]1Br

| product | reaction energy (kJ/mol) |
|---|---|
| O=C=NC(=O)C(Br)/C=C\O | 84 ± 3 |
| O=C[C@@H]1C(O)=NC(=O)[C@@H]1Br | 68 ± 3 |
| O=C[C@@H]1C(=O)N=C(O)[C@@H]1Br | 65 ± 3 |
| NC(=O)C(Br)C(=C=O)C=O | 65 ± 3 |
| O=CC1C(=O)NC(O)=C1Br | 80 ± 3 |
| N=C(O)C(Br)C(=C=O)C=O | 131 ± 3 |

# COC(=O)[C@@H]1C(=O)NC(=O)[C@@H]1c1ccco1

| product | reaction energy (kJ/mol) |
|---|---|
| COC(=O)[C@@H]1C(O)=NC(=O)[C@@H]1c1ccco1 | 66 ± 5 |
| COC(=O)CC(C(=O)N=C=O)c1ccco1 | 66 ± 5 |

# CCCC(N)=C=C(C)CC

| product | reaction energy (kJ/mol) |
|---|---|
| CC/C(C)=C/C1(N)CCC1 | -11 ± 3 |
| C=C.C=C(N)/C=C(/C)CC | 57 ± 3 |
| CCCC(=N)/C=C(\C)CC | -63 ± 3 |
| C=CC.CCC(C)C#CN | 129 ± 3 |
| C.CCC#CC(=N)CCC | 66 ± 3 |
| CCCC1(N)C=C(C)CC1 | -107 ± 3 |

# COC(=O)C1CCNCO1

| product | reaction energy (kJ/mol) |
|---|---|
| C=NCCC(O)C(=O)OC | 29 ± 3 |
| CO[C@@]1(O)[C@H]2CCN1CO2 | 74 ± 3 |
| CO/C(O)=C/CCNC=O | 24 ± 3 |
| C=NCOC(C)C(=O)OC | 68 ± 3 |

# CCC(F)(OC)S[SiH3]

| product | reaction energy (kJ/mol) |
|---|---|
| CCC(=S)OC.F[SiH3] | -60 ± 2 |
| CCC(F)=S.CO[SiH3] | 37 ± 2 |
| C/C=C(/OC)S[SiH3].F | 76 ± 2 |
| C/C=C(\F)OC.[SiH3]S | 101 ± 2 |
| CCC(F)(OC)[SiH2]S | -13 ± 2 |
| CCC(=O)S[SiH3].CF | 10 ± 2 |

# N#C[C@@H]1C(=O)NC(=O)[C@H]1OC(F)(F)F

| product | reaction energy (kJ/mol) |
|---|---|
| N#C[C@@H]1C(O)=NC(=O)[C@H]1OC(F)(F)F | 64 ± 4 |
| N#C[C@@H]1C(=O)N=C(O)[C@H]1OC(F)(F)F | 61 ± 4 |
| N#CC1=C(O)NC(=O)C1OC(F)(F)F | 54 ± 4 |
| N#CC1C(=O)NC(O)=C1OC(F)(F)F | 91 ± 4 |
| N=C=C1C(=O)NC(=O)C1OC(F)(F)F | 67 ± 4 |
| N#CC(=C=O)C(OC(F)(F)F)C(N)=O | 94 ± 4 |
| N#CC(COC(F)(F)F)C(=O)N=C=O | 56 ± 4 |

# C=C=C1CP1.N=c1oocc1Cl

| product | reaction energy (kJ/mol) |
|---|---|
| C=C(C1=PC1)C1(N)OOC=C1Cl | -113 ± 4 |
| C#C[C@@]1([C@]2(Cl)COOC2=N)CP1 | -113 ± 4 |

# C[SiH2]C#CC(C)(S)Cl

| product | reaction energy (kJ/mol) |
|---|---|
| C[SiH2]C#CC(C)=S.Cl | 36 ± 2 |
| C=C(S)C#C[SiH2]C.Cl | 53 ± 2 |
| C[SiH2]C(Cl)=C=C(C)S | 3 ± 2 |
| C[SiH2]/C=C1/SC1(C)Cl | -28 ± 2 |
| C[SiH2]C1=C(S)C1(C)Cl | 32 ± 2 |

# O=C1NC(=O)[C@@H](c2ccc(F)cc2)[C@@H]1CCO

| product | reaction energy (kJ/mol) |
|---|---|
| O=C=NC(=O)C(CCO)Cc1ccc(F)cc1 | 88 ± 5 |

# CC(CN)N=S

| product | reaction energy (kJ/mol) |
|---|---|
| C/C=N/S.C=N | 31 ± 9 |
| CC1CNSN1 | -78 ± 9 |
| C[C@@H]1[C@H](N)N1S | 1 ± 9 |
| C/C(CN)=N/S | -73 ± 9 |

# CNC(F)C=O.O=C1CN2ON=C12

| product | reaction energy (kJ/mol) |
|---|---|
| CN/C(F)=C\OC1(O)CN2ON=C21 | -7 ± 4 |